Calculated reactions (gas phase, electronic energies; relative to separate molecules; closed-shell steps only)

C1=C[CH2:4][O:3][NH:2][S:1]1>>C(C=[CH2:4])=[S:1].[NH:2]=[O:3]
broken S1–N2, O3–C4
barrier 31.1 ± 0.5 kcal/mol

C1=[CH:1]CO[NH:2]S1>>C1=S=[N:2]OC[CH2:1]1
broken N2–H3; formed C1–H3
barrier 44.8 ± 0.4 kcal/mol


CC1=NC(C)(C)[C@H:1]([SiH3:2])[O:3][C@@H]1C>>CC1=NC(C)(C)[CH2:1][SiH2:2][O:3]C1C
broken C1–O3, Si2–H4; formed C1–H4, Si2–O3
barrier 64.9 ± 0.8 kcal/mol


CC[CH2:3]N=[NH:4].COC(F)=[C:2]=[CH2:1]>>CC/[CH:3]=N/[NH:4][CH2:1]/[CH:2]=C(/F)OC
broken C3–H5; formed C1–N4, C2–H5
barrier 30.3 ± 0.8 kcal/mol

COC(F)=[C:2]=[CH2:1].C[CH2:3]CN=N>>CO/C(F)=[CH:2]/[CH2:1][CH:3](C)CN=N
broken C3–H4; formed C1–C3, C2–H4
barrier 89.7 ± 0.8 kcal/mol


C=[C:1]=C/C(N)=[CH:2]\COC>>C=[C:1]1C=C(N)[CH:2]1COC
formed C1–C2
barrier 33.4 ± 0.6 kcal/mol

C=C=C/[C:1](N)=C\[CH2:2][O:3][CH3:4]>>C=C=C[CH:1](N)C=[CH2:2].[O:3]=[CH2:4]
broken C2–O3, C4–H5; formed C1–H5
barrier 52.5 ± 0.7 kcal/mol

C=[C:1]=C/C(N)=[CH:2]\CO[CH3:3]>>C=[C:1]1C=C(N)[CH2:2]CO[CH2:3]1
broken C3–H4; formed C1–C3, C2–H4
barrier 63.7 ± 0.6 kcal/mol

C=[C:1]=C/C(N)=[CH:2]\[CH2:3]OC>>C=[C:1]1C=C(N)[CH2:2][CH:3]1OC
broken C3–H4; formed C1–C3, C2–H4
barrier 72.1 ± 0.6 kcal/mol


F[CH:3]([S:2]C#[CH:1])[CH3:4]>>C(=[CH2:1])=[S:2].F[CH:3]=[CH2:4]
broken S2–C3, C4–H5; formed C1–H5
barrier 44.1 ± 0.4 kcal/mol

C#CS[CH:1]([CH3:2])[F:3]>>C#CS[CH:1]=[CH2:2].[FH:3]
broken C1–F3, C2–H4; formed F3–H4
barrier 60.6 ± 0.4 kcal/mol

C#C[S:1][CH:2](F)[CH3:3]>>C#C[SH:1].F[CH:2]=[CH2:3]
broken S1–C2, C3–H4; formed S1–H4
barrier 65.6 ± 0.4 kcal/mol

C[CH:2](SC#[CH:1])[F:3]>>C/[CH:2]=[S+]\[C-]=[CH:1]/[F:3]
broken C2–F3; formed C1–F3
barrier 69.7 ± 0.4 kcal/mol


O=C[C:2](CC([CH3:3])=[C:4]=O)=[CH2:1]>>O=C[C:2]1([CH3:1])CC(=[CH2:3])[C:4]1=O
broken C3–H5; formed C1–H5, C2–C4
barrier 47.3 ± 0.4 kcal/mol

C=C(CC([CH3:3])=[C:4]=O)[CH:1]=[O:2]>>C=C1CC(=[CH2:3])[C:4](=O)[CH:1]1[OH:2]
broken C3–H5; formed C1–C4, O2–H5
barrier 53.6 ± 0.4 kcal/mol

C[C:3](=C=[O:4])[CH2:2]C(C=O)=[CH2:1]>>C[C:3]#C[O:4][CH2:1]C(C=O)=[CH2:2]
broken C2–C3; formed C1–O4
barrier 56.9 ± 0.4 kcal/mol


C[C:1](C)(C)[CH:2]([OH:3])[CH:4]=[NH:5]>>C[C:1](C)(C)[CH:4]([CH:2]=[O:3])[NH2:5]
broken C1–C2, O3–H6; formed C1–C4, N5–H6
barrier 41.4 ± 0.6 kcal/mol

CC(C)(C)C([OH:1])[CH:2]=[NH:3]>>CC(C)(C)[C@@H]1[O:1][C@@H:2]1[NH2:3]
broken O1–H4; formed O1–C2, N3–H4
barrier 46.1 ± 0.6 kcal/mol

CC(C)(C)C([OH:1])[CH:2]=[NH:3]>>CC(C)(C)[C@@H]1[O:1][C@H:2]1[NH2:3]
broken O1–H4; formed O1–C2, N3–H4
barrier 46.3 ± 0.6 kcal/mol

CC(C)(C)[CH:1](O)C=[NH:2]>>CC(C)(C)/[C:1](O)=C\[NH2:2]
broken C1–H3; formed N2–H3
barrier 73.3 ± 0.6 kcal/mol

CC(C)(C)[CH:1]([OH:2])[CH:3]=[NH:4]>>CC(C)(C)[CH:1]=[O:2].[CH2:3]=[NH:4]
broken C1–C3, O2–H5, N4–H6; formed C3–H6, N4–H5
barrier 95.7 ± 2.1 kcal/mol

C[C:1](C)(C)[CH:2](C=N)[OH:3]>>C[CH:1](C)C.N=C[CH:2]=[O:3]
broken C1–C2, O3–H4; formed C1–H4
barrier 98.9 ± 0.6 kcal/mol


C[C:1]1([CH2:2][CH2:3]O)C=[CH:4]CCC1>>C[C:1]1=C[CH2:4]CCC1.O[CH:3]=[CH2:2]
broken C1–C2, C3–H5; formed C4–H5
barrier 63.7 ± 0.4 kcal/mol

CC1([CH2:1][CH2:2][OH:3])C=CCCC1>>CC1([CH:1]=[CH2:2])C=CCCC1.[OH2:3]
broken C1–H4, C2–O3; formed O3–H4
barrier 71.2 ± 0.4 kcal/mol

CC1(CC[OH:1])CCC[CH:3]=[CH:2]1>>C[C@@]12CCC[C@@H:3]([O:1]CC1)[CH2:2]2
broken O1–H4; formed O1–C3, C2–H4
barrier 72.3 ± 0.4 kcal/mol

CC1([CH2:1][CH2:2][OH:3])C=CCCC1>>CC1([CH3:1])C=CCCC1.[CH2:2]=[O:3]
broken C1–C2, O3–H4; formed C1–H4
barrier 91.9 ± 2.1 kcal/mol

OC[CH2:3][C:2]1([CH3:1])C=CCCC1>>OC/[CH:3]=[C:2]1\C=CCCC1.[CH4:1]
broken C1–C2, C3–H4; formed C1–H4
barrier 114.3 ± 0.4 kcal/mol